Addition: 25 computed examples (gas phase, no zero-point energy; relative to separate molecules; closed-shell steps only)

(barrier; kcal/mol)
CNC.O=C1C=C(CF)C(=O)N1 | C[NH+](C)C1C(=O)NC([O-])=C1CF | 6.5 ± 0.9
C=CO.CCCN=C=N | CCC/N=C(/N)CC=O | 18.9 ± 0.6
C=CO.CN(C)CN=C=N | CN(C)CNC(=N)CC=O | 20.6 ± 0.7
C=P.CC#CC1=CC(=O)NC1=O | CC#CC1=CC(=O)N=C1OPC | 22.6 ± 0.8
C#CCN=C=N.C=P | C#C/C=N/C(=N)PC | 23.6 ± 0.6
CCN=C=N.F | CCNC(=N)F | 28.5 ± 0.4
CP(C)C1=CC(=O)NC1=O.Nc1ccccc1 | CP(C)[C@H]1C(=O)NC(=O)[C@@H]1[C@H]1C=CC=CC1=N | 29.2 ± 1.2
C=CC(=C)OC.N=C=NCCl | C=C(OC)C(C)N(C#N)CCl | 31.5 ± 0.8
N=C=NCBr.c1ccoc1 | N#CN(CBr)C1C=COC1 | 32.8 ± 0.7
N=CSC1CC1.O=c1[nH]c(P)cs1 | O=C1NC(=P)C(NCSC2CC2)S1 | 34.8 ± 0.9
C=CSCS.O=C1CN=CN1 | O=C1C=NC(CCSCS)N1 | 35.9 ± 0.8
C1=CCC=C1.N=C=NCF | N=C(/N=C/F)C1C=CCC1 | 37.7 ± 0.7
C#N.N=C=NCC(N)=O | N=CC(=N)/N=C/C(N)=O | 40.6 ± 0.7
N=C=NCCCO.O | N=C(O)NCCCO | 41.0 ± 0.6
C=CO.N#CCCN=C=N | CC(O)C(=N)/N=C/CC#N | 42.1 ± 0.7
C#N.COCCN=C=N | COC/C=N/C(=N)C=N | 42.4 ± 0.7
C=CC(=C)OC.N#CCN=C=N | C=CC(CN(C#N)CC#N)OC | 43.9 ± 0.8
N=C=NCc1ccncc1.[SiH4] | N=C=NCC1=CC([SiH3])N=CC1 | 43.9 ± 0.8
CCC#CC#N.NC1=CCC1O | CC/[C-]=C(\C#N)[NH2+]C1=CCC1O | 44.3 ± 0.8
F.O=C1C=C(C(F)F)C(=O)N1 | O=C1CC(F)(C(F)F)C(=O)N1 | 52.0 ± 0.8
CN=C=N.Oc1ccccc1 | C=NC(=N)C1CC=CC=C1O | 55.3 ± 0.8
N=C=NCF.P | N=CN(P)CF | 56.0 ± 0.4
BO.C[Si](C)(C)C1=CC(=O)NC1=O | C[Si](C)(C)C1C=C(OBO)NC1=O | 60.0 ± 1.0
F.O=C1C=C(S)C(=O)N1 | O=C1NC(=O)[C@H](S)[C@H]1F | 60.0 ± 0.7
N=C=NCC(F)F.O=CO | N=C=NCC(F)(F)C(O)O | 83.9 ± 0.7